Computed reactions, easiest found (electronic energies, gas phase; products apart; machine-learned potential, ±0.6 kcal/mol)

product, barrier, reaction energy (kcal/mol)

# C[BH-](C)/[O+]=C/CCCO
CB(C)OCCCCO	17.6	-42.3
C=O.CC/C=[O+]/[BH-](C)C	99.1	+19.3

* * *

# C=C(O)C(/C=N\C)=C\Cl
C=N[C@H]1/C(=C/Cl)[C@]1(C)O	52.8	+20.9